Computed reactions and barriers (electronic energies, gas phase; from a machine-learned potential, ±0.8 kcal/mol)

reactant: N[C@:2]1(C(CO)=[NH:1])OCN[C@H:3]1[OH:4]
product: N/[C:2](OCN[CH:3]=[O:4])=C(/CO)[NH2:1]
bonds: broken C2-C3, O4-H5; formed N1-H5
barrier: 27.8 kcal/mol
reaction energy: -1.7 kcal/mol

reactant: N=C(CO)[C@:1]1([NH2:2])[C@H](O)NC[O:3]1
product: N=C(CO)[C:1](C(O)NC[OH:3])=[NH:2]
bonds: broken C1-O3, N2-H4; formed O3-H4
barrier: 63.7 kcal/mol
reaction energy: 7.5 kcal/mol

reactant: N=C(CO)[C@]1(N)[C@H](O)[NH:3][CH2:2][O:1]1
product: N=C(CO)[C@](N)([C@H](O)[N:3]=[CH2:2])[OH:1]
bonds: broken O1-C2, N3-H4; formed O1-H4
barrier: 66.8 kcal/mol
reaction energy: 1.7 kcal/mol

reactant: N[C@]1(C(=[NH:1])[CH2:2]O)OCN[C@H]1O
product: N[C@]1(/C([NH2:1])=[CH:2]\O)OCN[C@H]1O
bonds: broken C2-H3; formed N1-H3
barrier: 86.9 kcal/mol
reaction energy: -2.3 kcal/mol